Calculated relative energies of isomers, kcal/mol (gas phase, no zero-point energy; best shapes found; machine-learned potential, ±0.5 kcal/mol)

C/C=C/NC(C)=O  0
C=CCNC(C)=O  5
CC/C=N/C(C)=O  7
CC(=O)NC1CC1  12
C=CCOC(C)=N  21
C/C(O)=N\C1CC1  23
CC(=N)OC1CC1  28
C=C(O)NC1CC1  37

C=NCN(C)C(C)=N  0
CC1=NN(C)CN1C  5
C=C1NN(C)CN1C  20
C=C1[N-]N(C)C[NH+]1C  59